Lowest calculated barriers found (gas phase, electronic energies; reactants and products apart; from a machine-learned potential, ±3 kJ/mol)

C#[N+][O-].OB(O)C1CO1
* OB(O)C1CO1.[C-]#[N+]O, barrier 173 kJ/mol   energy change +61 kJ/mol  (hydrogen shift, carried by another molecule)
* O=N[C@@H]1CO[C@H]1B(O)O, barrier 196 kJ/mol   energy change -78 kJ/mol
* O/N=C\C1(B(O)O)CO1, barrier 210 kJ/mol   energy change -142 kJ/mol  (addition)